Calculated reactions, lowest barriers found (electronic energies, gas phase; products apart; closed-shell steps only)

Start: CN(C)C(O)/C=C/C(N)=O

| product | barrier (eV) | reaction energy (eV) |
|---|---|---|
| CNC.NC(=O)/C=C/C=O | 1.64 ± 0.03 | 0.62 ± 0.03 |
| CN(C)C(O)/C=C/C(=N)O | 2.06 ± 0.03 | 0.55 ± 0.03 |
| CN(C)C(O)C=C=C(N)O | 3.00 ± 0.03 | 1.70 ± 0.03 |
| C=CC(O)N(C)C.N=C=O | 3.45 ± 0.03 | 0.80 ± 0.03 |
| CN(C)[C@@H](O)C[C@@H]1OC1=N | 3.62 ± 0.03 | 1.62 ± 0.03 |

---

Start: OCC1CON=C(Cl)C1

| product | barrier (eV) | reaction energy (eV) |
|---|---|---|
| Cl[C@@]12C[C@@H](CON1)CO2 | 2.41 ± 0.03 | -0.05 ± 0.03 |
| C=C(Cl)N=O.C=CCO | 2.89 ± 0.03 | 2.15 ± 0.03 |
| C1ON=C2CC1CO2.Cl | 2.91 ± 0.03 | 1.97 ± 0.03 |
| C=C1CON=C(Cl)C1.O | 3.13 ± 0.03 | 0.63 ± 0.03 |
| C=C(CO)C/C(Cl)=N\O | 3.60 ± 0.03 | 0.38 ± 0.03 |
| C=C(CO)CC(Cl)N=O | 3.73 ± 0.03 | 1.15 ± 0.03 |
| C=O.ClC1=NOCCC1 | 4.33 ± 0.03 | 0.86 ± 0.03 |

---

Start: C=C(S)[C@]1(C)C[C@@H](N)C1

| product | barrier (eV) | reaction energy (eV) |
|---|---|---|
| C=C1S[C@@]1(C)C[C@H](C)N | 2.70 ± 0.03 | -0.06 ± 0.03 |
| C=C(S)C(C)(C)CC=N | 3.86 ± 0.03 | -0.24 ± 0.03 |

---

Start: CS(=O)(=O)/C=C\CO

| product | barrier (eV) | reaction energy (eV) |
|---|---|---|
| CS(=O)(O)=CC1CO1 | 2.22 ± 0.02 | 2.19 ± 0.02 |
| CS(=O)(O)=C=CCO | 2.86 ± 0.02 | 2.24 ± 0.02 |
| CS1(=O)=CCC(O)O1 | 2.86 ± 0.02 | 1.26 ± 0.03 |
| CS(=O)(=O)CC1CO1 | 2.95 ± 0.02 | 0.33 ± 0.02 |
| C=C=CS(C)(=O)=O.O | 3.11 ± 0.02 | 1.02 ± 0.02 |
| COC/C=C\S(=O)O | 3.94 ± 0.02 | 0.77 ± 0.02 |

---

Start: C[C@@H]1N=C=C[C@H]2N[C@@H]12

| product | barrier (eV) | reaction energy (eV) |
|---|---|---|
| C/C=C/N/C=C/C#N | 0.90 ± 0.02 | -2.40 ± 0.02 |

---

Start: CC[C@@]1(N)SCN[C@@H]1F

| product | barrier (eV) | reaction energy (eV) |
|---|---|---|
| CCC(=N)C(F)NCS | 1.99 ± 0.03 | 0.48 ± 0.03 |
| C=[NH+][C@H](F)[C@](N)([S-])CC | 1.99 ± 0.03 | 1.79 ± 0.03 |
| C=N[C@H](F)[C@](N)(S)CC | 2.36 ± 0.03 | 0.67 ± 0.03 |
| C/C=C1/SCNC1F.N | 3.35 ± 0.03 | 0.68 ± 0.03 |

---

Start: CN(CS)C(=N)N

| product | barrier (eV) | reaction energy (eV) |
|---|---|---|
| CN(C[S-])C(N)=[NH2+] | 0.54 ± 0.02 | 0.42 ± 0.02 |
| C[NH+](C[S-])C(=N)N | 1.66 ± 0.02 | 0.95 ± 0.02 |
| CN(C#N)CS.N | 2.88 ± 0.02 | 0.81 ± 0.02 |
| CN/C(N)=N/CS | 3.42 ± 0.02 | -0.02 ± 0.02 |

---

Start: FC(=S)OC1(Cl)CCC1

| product | barrier (eV) | reaction energy (eV) |
|---|---|---|
| ClC1=CCC1.O=C(F)S | 1.29 ± 0.03 | 0.14 ± 0.03 |
| Cl.FC(=S)OC1=CCC1 | 2.14 ± 0.03 | 0.83 ± 0.03 |
| O=C(Cl)CCCC(F)=S | 2.94 ± 0.03 | -1.26 ± 0.03 |

---

Start: C=C1OC=NC(=C=O)N1C

| product | barrier (eV) | reaction energy (eV) |
|---|---|---|
| C=C1OC=N/C(=C\[O-])[N+]1=C | 1.53 ± 0.03 | 0.69 ± 0.03 |
| CN1C(=O)CC=NC1=C=O | 2.82 ± 0.03 | -1.24 ± 0.03 |
| C=C1OCN=C2C(=O)CN12 | 2.95 ± 0.09 | -0.32 ± 0.03 |
| C=C1N(C)C12C(=O)N2C=O | 2.98 ± 0.03 | 1.65 ± 0.03 |
| C=NC(=C)O/C=N\C#CO | 3.01 ± 0.03 | 1.90 ± 0.03 |
| C/N=C1\COC#C/N=C\O1 | 3.19 ± 0.03 | 2.19 ± 0.03 |
| C/N=C1\CC(N=C=C=O)O1 | 3.35 ± 0.09 | 1.28 ± 0.03 |
| C/N=C1/N=CC(=O)CC1=O | 4.60 ± 0.03 | -1.05 ± 0.03 |

---

Start: O=[N+]([O-])C(O)/C=C/Cl

| product | barrier (eV) | reaction energy (eV) |
|---|---|---|
| O=C/C=C/Cl.O=NO | 0.98 ± 0.03 | 0.32 ± 0.02 |
| O=NOC(Cl)/C=C/O | 1.56 ± 0.02 | -0.01 ± 0.02 |
| O=NOC(Cl)/C=C\O | 1.66 ± 0.02 | 0.02 ± 0.02 |
| O=NOC(O)/C=C/Cl | 2.18 ± 0.02 | -0.05 ± 0.02 |
| O=NO.OC=C=CCl | 2.40 ± 0.02 | 1.41 ± 0.02 |
| [O-]/[N+](O)=C(O)/C=C/Cl | 2.86 ± 0.02 | 0.17 ± 0.02 |

---

Start: NC(N)/C=C/C/C=C\O

| product | barrier (eV) | reaction energy (eV) |
|---|---|---|
| NC(N)CC1CC=CO1 | 2.31 ± 0.03 | -0.45 ± 0.03 |
| C=CC(N)N.C=CC=O | 2.39 ± 0.03 | 0.69 ± 0.03 |
| NC(N)CC/C=C\C=O | 2.74 ± 0.03 | -0.40 ± 0.03 |
| NC(N)/C=C/CCC=O | 2.87 ± 0.03 | -0.34 ± 0.03 |
| C#CC(N)N.C=CCO | 3.31 ± 0.03 | 1.90 ± 0.03 |
| C=CC=C(N)N.C=CO | 3.65 ± 0.03 | 0.49 ± 0.03 |

---

Start: C=C(C)C/C(=N/C)[SiH2]C

| product | barrier (eV) | reaction energy (eV) |
|---|---|---|
| C/N=C1/C[C@@H](C)C[Si@H]1C | 2.32 ± 0.03 | -1.02 ± 0.03 |
| C=C(C)/C=C(/NC)[SiH2]C | 2.49 ± 0.03 | -0.08 ± 0.03 |
| C=C(C)/C=C(\NC)[SiH2]C | 2.62 ± 0.03 | -0.02 ± 0.03 |
| C/N=C1/CC(C)(C)C[SiH2]1 | 3.78 ± 0.03 | -0.66 ± 0.03 |